Lowest calculated barriers found (gas phase, electronic energies; relative to separate molecules)

From C#N.CN(C)/C=C/CF

| product | reaction energy (kcal/mol) | barrier (kcal/mol) |
|---|---|---|
| CN(C)C(C=N)/C=C\F | -3.0 ± 0.6 | 41.8 ± 0.6 |
| CN(C)C(C=N)/C=C/F | -1.7 ± 0.6 | 42.6 ± 0.6 |
| C=NC(/C=C/F)N(C)C | 3.7 ± 0.7 | 43.6 ± 0.6 |

* * *

From C#N.CN(C)/C=C/c1cccs1

| product | reaction energy (kcal/mol) | barrier (kcal/mol) |
|---|---|---|
| CN(C)C(C#N)/C=C1\CC=CS1 | -1.7 ± 0.8 | 31.5 ± 0.8 |
| CN(C)/C=C/[C@@]12C=C[C@@H](C=N1)S2 | 23.4 ± 0.8 | 40.4 ± 0.8 |
| CN(C)/C=C/C1(C=N)C=C=CS1 | 69.5 ± 2.2 | 95.0 ± 0.9 |

* * *

From C#N.CC(C)/C=C/N(C)C

| product | reaction energy (kcal/mol) | barrier (kcal/mol) |
|---|---|---|
| CC(C)=CC(C=N)N(C)C | -6.2 ± 0.7 | 39.9 ± 0.7 |
| C/C=C/C(/C=N\C)N(C)C | 4.8 ± 0.7 | 86.1 ± 0.7 |
| CC(C)/C=C(\C=N)N(C)C | -9.8 ± 0.7 | 90.8 ± 0.7 |

* * *

From C#N.CC#C/C=C/N(C)C

| product | reaction energy (kcal/mol) | barrier (kcal/mol) |
|---|---|---|
| CC1=C=CC(N(C)C)N=C1 | 9.3 ± 0.7 | 25.7 ± 0.7 |
| C=C=C(C=N)/C=C/N(C)C | -9.1 ± 0.7 | 34.3 ± 0.7 |
| C=C=C(/C=C/N(C)C)N=C | 0.2 ± 0.7 | 45.2 ± 0.7 |
| C=NC(C)=C=C=CN(C)C | 6.1 ± 0.7 | 46.1 ± 0.7 |

* * *

From C#N.CN(C)/C=C\C(F)F

| product | reaction energy (kcal/mol) | barrier (kcal/mol) |
|---|---|---|
| CN(C)C(C#N)CC(F)F | -28.6 ± 0.7 | 26.8 ± 0.7 |
| C=NC(C=C(F)F)N(C)C | 4.2 ± 0.7 | 50.0 ± 0.7 |
| CN(C)/C=N\C=C/C(F)F | -13.1 ± 0.7 | 56.2 ± 0.7 |
| C/N=C\C(/C=N/C)C(F)F | -11.2 ± 0.7 | 77.2 ± 0.7 |

* * *

From C#N.CN(C)/C=C\C(F)(F)F

| product | reaction energy (kcal/mol) | barrier (kcal/mol) |
|---|---|---|
| CN(C)C(C#N)CC(F)(F)F | -26.7 ± 0.8 | 27.5 ± 0.8 |
| CN(C)[C@@H]1N=C[C@@H]1C(F)(F)F | 2.8 ± 0.8 | 48.9 ± 0.8 |
| C/N=C\C(/C=N\C)C(F)(F)F | -6.5 ± 0.8 | 82.5 ± 2.1 |